Computed reactions and their energies (gas phase, electronic energies; relative to separate molecules; products apart, ions in contact; closed-shell steps only; machine-learned potential)

C#CC(=N)C[C@H]1C[C@H]1O
→ N=C1C=CO[C@@H]2C[C@@H]2C1: energy change -113 ± 3 kJ/mol

CC(N=N)ON
→ CC=O.N.N#N: energy change -342 ± 2 kJ/mol
→ C/C=N/N.N=O: energy change +100 ± 2 kJ/mol
→ CC=[N+]=N.N[O-]: energy change +187 ± 9 kJ/mol
→ C/C=N\N.N=O: energy change +100 ± 9 kJ/mol
→ C=CN=N.NO: energy change +84 ± 2 kJ/mol

CC(=O)OC1=CC(=O)C=CC1=O.O=CO
→ CC(=O)OC1=CC(=O)C(OC=O)CC1=O: energy change -37 ± 3 kJ/mol
→ CC(=O)O[C@H]1C(=O)C=CC(=O)[C@@H]1OC=O: energy change -31 ± 3 kJ/mol

O=NC1(F)CSCN1
→ N=CSC/C(F)=N\O: energy change -21 ± 2 kJ/mol
→ F.O=NC1=NCSC1: energy change +41 ± 2 kJ/mol
→ FC1=NCSC1.N=O: energy change +78 ± 2 kJ/mol
→ F.O=NC1=CSCN1: energy change +41 ± 2 kJ/mol
→ C=NC(F)(CS)N=O: energy change +68 ± 2 kJ/mol

CO[C@H]1COC[C@@H]1N[SiH3]
→ CO[C@H]1CO[SiH2]N[C@H]1C: energy change -182 ± 3 kJ/mol
→ CO[C@H]1CO[CH-][C@@H]1[NH2+][SiH3]: energy change +334 ± 3 kJ/mol
→ C=C(N[SiH3])C(CO)OC: energy change -7 ± 3 kJ/mol
→ C=C(OC)C(CO)N[SiH3]: energy change +13 ± 3 kJ/mol

O.O=CC1=CC(=O)C=CC1=O
→ O=CC1=CC(=O)C=CC1(O)O: energy change -31 ± 2 kJ/mol
→ O=C[C@H]1C(=O)C=CC(=O)[C@@H]1O: energy change -28 ± 2 kJ/mol
→ O=CC1=CC(=O)C(O)CC1=O: energy change -41 ± 2 kJ/mol
→ O=CC1=C(O)C=CC(=O)C1O: energy change -54 ± 2 kJ/mol

NC1(N=C=C=C=O)C=C1
→ N#CC(=C=O)C1C=C1N: energy change -104 ± 3 kJ/mol
→ NC(=O)C#CN=C1C=C1: energy change -14 ± 3 kJ/mol
→ O=C1C#CNC2(C=C2)N1: energy change +118 ± 3 kJ/mol

N#CCC(NF)C(=O)O
→ F.N#CCC(=N)C(=O)O: energy change -153 ± 3 kJ/mol
→ N#CCC=N.O=C(O)F: energy change -132 ± 3 kJ/mol
→ N=C1CC(NF)C(=O)O1: energy change +8 ± 3 kJ/mol
→ N#CCC1N(F)C1(O)O: energy change +139 ± 3 kJ/mol
→ N#CC/C=N/F.O.[C-]#[O+]: energy change +110 ± 3 kJ/mol
→ N#CCNC(F)C(=O)O: energy change -160 ± 3 kJ/mol
→ [NH+]#CCC(NF)C(=O)[O-]: energy change +254 ± 3 kJ/mol
→ N#CCC(NF)=C(O)O: energy change +65 ± 3 kJ/mol
→ N#CCCNF.O=C=O: energy change -33 ± 3 kJ/mol

CC(=O)N1N(C)CC1(C)F
→ C=NC.CC(=O)/N=C(/C)F: energy change -17 ± 3 kJ/mol
→ C=C(O)N1N(C)CC1(C)F: energy change +81 ± 3 kJ/mol
→ CC1=NN(C)CC(C)(F)O1: energy change -56 ± 3 kJ/mol

BOCC(CO)CNC
→ BOCC(=C)CNC.O: energy change +60 ± 3 kJ/mol
→ B=O.CNCC(C)CO: energy change -23 ± 3 kJ/mol
→ BO.[CH]NCC(C)CO: energy change +192 ± 3 kJ/mol
→ BOCCCNC.C=O: energy change +94 ± 3 kJ/mol
→ BOCC(O)CCNC: energy change -9 ± 3 kJ/mol
→ BOCCCO.C=NC: energy change +93 ± 3 kJ/mol

COC(=O)C1=CC(=O)C=CC1=O.c1ccncc1
→ COC(=O)[C@]12C(=O)C=CC(=O)[C@H]1[C@H]1C=C[C@@H]2C=N1: energy change -19 ± 5 kJ/mol

NO.O=C1C=CC(=O)C(Br)=C1
→ O=C1C=CC(O)(NO)C(Br)=C1: energy change -45 ± 3 kJ/mol
→ O=C1C=CC(=O)[C@H](NO)[C@H]1Br: energy change -66 ± 3 kJ/mol
→ NOC1(Br)CC(=O)C=CC1=O: energy change -62 ± 3 kJ/mol
→ O=C1C=CC(=O)C(Br)(NO)C1: energy change -74 ± 3 kJ/mol
→ NOC1CC(=O)C=C(Br)C1=O: energy change -46 ± 3 kJ/mol